Calculated reaction energies (electronic energies, gas phase; relative to the pair in contact; products in contact)

Reactant: CC(=O)CN.C[O-]
Product: C=C([O-])CN.CO
Reaction energy: -0.04 ± 0.02 eV

Reactant: CC(=O)CN.C[O-]
Product: C/C([O-])=C/N.CO
Reaction energy: -0.23 ± 0.02 eV

---

Reactant: C[O-].NCC=O
Product: CO.N/C=C\[O-]
Reaction energy: -0.49 ± 0.02 eV

---

Reactant: C=[O+]C.CS(=O)CN
Product: C=O.CO[S+](C)CN
Reaction energy: -0.91 ± 0.02 eV

---

Reactant: C=[O+]C.NCc1ccco1
Product: C=O.C[NH2+]Cc1ccco1
Reaction energy: -1.86 ± 0.03 eV

---

Reactant: CN.O=N[O-]
Product: CNN=O.[OH-]
Reaction energy: 1.93 ± 0.02 eV

Reactant: CN.O=N[O-]
Product: NCN=O.[OH-]
Reaction energy: 0.98 ± 0.02 eV

Reactant: CN.O=N[O-]
Product: CON=O.[NH2-]
Reaction energy: 2.53 ± 0.02 eV

---

Reactant: CSCN.O=N[O-]
Product: C[S-].NCON=O
Reaction energy: 0.88 ± 0.02 eV

Reactant: CSCN.O=N[O-]
Product: CON=O.NC[S-]
Reaction energy: 1.09 ± 0.02 eV

---

Reactant: N#CCCN.O=[N+]=O
Product: N#[O+].NCCC#[N+][O-]
Reaction energy: 0.26 ± 0.02 eV

Reactant: N#CCCN.O=[N+]=O
Product: [NH3+]CC=C=N[N+](=O)[O-]
Reaction energy: -0.13 ± 0.02 eV

---

Reactant: CP(C)CN.C[C+](C)C
Product: CC(C)(C)C.CP1C[NH2+]1
Reaction energy: -1.31 ± 0.03 eV